Calculated reaction path (electronic energies, gas phase; ±2 kJ/mol)

N[C@@]1(Br)CNCC[C@@H]1S → [Br-].[NH2+]=C1CNCCC1S (dissociation)

Reactant (Å):
N -0.128 1.154 1.511
C 0.175 0.985 0.135
Br 0.461 2.798 -0.731
C 1.486 0.219 -0.031
N 1.391 -1.139 0.479
C 0.293 -1.875 -0.141
C -1.058 -1.174 -0.010
C -0.995 0.266 -0.551
S -0.883 0.133 -2.359
H -1.000 1.646 1.648
H 0.603 1.664 1.989
H 1.739 0.185 -1.090
H 2.282 0.749 0.490
H 1.234 -1.099 1.478
H 0.543 -2.019 -1.194
H 0.242 -2.863 0.316
H -1.831 -1.724 -0.549
H -1.343 -1.133 1.041
H -1.918 0.795 -0.308
H -0.901 1.444 -2.618

Transition state (Å), 70 kJ/mol above it:
N -0.183 1.689 1.172
C 0.023 0.751 0.309
Br 0.947 3.189 -1.274
C 1.386 0.168 0.108
N 1.348 -1.224 0.547
C 0.338 -1.993 -0.173
C -1.073 -1.439 0.002
C -1.132 0.064 -0.326
S -1.039 0.301 -2.135
H -1.108 2.080 1.276
H 0.592 2.295 1.412
H 1.637 0.215 -0.948
H 2.135 0.733 0.659
H 1.196 -1.281 1.548
H 0.611 -1.984 -1.228
H 0.377 -3.024 0.173
H -1.786 -1.967 -0.632
H -1.390 -1.575 1.040
H -2.063 0.494 0.046
H -0.423 1.525 -2.071

Product (Å), at 43 kJ/mol:
N -0.176 1.920 0.588
C -0.042 0.794 -0.006
Br 2.291 3.108 1.781
C 1.327 0.224 -0.253
N 1.416 -1.115 0.313
C 0.355 -1.994 -0.148
C -1.047 -1.463 0.148
C -1.232 -0.033 -0.381
S -1.385 -0.099 -2.198
H -1.105 2.254 0.812
H 0.715 2.468 0.986
H 1.486 0.161 -1.331
H 2.079 0.877 0.184
H 1.445 -1.063 1.323
H 0.484 -2.132 -1.223
H 0.482 -2.970 0.320
H -1.817 -2.107 -0.279
H -1.199 -1.438 1.230
H -2.140 0.408 0.028
H -1.544 1.216 -2.388

Bond lengths, start to saddle to product (Å; atoms in order): C2–Br3 2.03, 3.05, 3.74


CB1SC=CCC1N → CB1C=CC=CS1.N (loss of ammonia)

Reactant (Å):
C -1.661 -0.835 1.757
B -0.865 -0.234 0.549
S -1.706 0.931 -0.519
C -0.474 1.348 -1.711
C 0.671 0.691 -1.912
C 1.105 -0.527 -1.151
C 0.667 -0.526 0.306
N 1.424 0.524 1.036
H -2.614 -0.350 1.958
H -1.861 -1.892 1.553
H -1.061 -0.814 2.669
H -0.736 2.208 -2.312
H 1.320 1.055 -2.698
H 2.191 -0.615 -1.193
H 0.690 -1.412 -1.647
H 0.960 -1.481 0.748
H 1.149 1.440 0.696
H 1.200 0.502 2.024

Transition state (Å), 224 kJ/mol above it:
C -1.856 -0.774 1.665
B -0.942 -0.142 0.553
S -1.563 1.185 -0.449
C -0.438 1.329 -1.777
C 0.568 0.452 -2.022
C 1.085 -0.540 -1.131
C 0.548 -0.593 0.289
N 1.507 0.447 0.893
H -2.842 -0.315 1.735
H -1.998 -1.838 1.463
H -1.382 -0.712 2.648
H -0.694 2.112 -2.475
H 1.075 0.553 -2.976
H 2.052 0.270 -0.204
H 1.483 -1.449 -1.566
H 0.797 -1.541 0.763
H 1.063 1.361 0.956
H 1.933 0.206 1.786

Product (Å), at -31 kJ/mol:
C -1.604 -0.612 1.800
B -1.024 -0.326 0.367
S -1.661 1.101 -0.519
C -0.806 1.114 -2.008
C 0.144 0.216 -2.368
C 0.557 -0.882 -1.552
C 0.047 -1.162 -0.316
N 2.342 0.799 1.615
H -2.364 0.098 2.124
H -2.041 -1.612 1.835
H -0.799 -0.604 2.539
H -1.083 1.919 -2.674
H 0.612 0.337 -3.335
H 2.823 1.606 1.241
H 1.326 -1.523 -1.967
H 0.455 -2.032 0.189
H 1.773 0.429 0.864
H 1.702 1.147 2.317

Bond lengths, start to saddle to product (Å; atoms in order): C6–H14 1.09, 1.57, 4.37; C7–N8 1.49, 1.54, 3.58; N8–H14 2.62, 1.24, 1.01


NC1C[O+]1[BH2-]O → NC1CO[BH2-][OH+]1 ([1,3] shift of a group)

Reactant (Å):
C -0.615 -1.091 0.023
O 0.767 -0.517 -0.262
C -0.165 -0.813 -1.331
N -1.578 -0.331 0.660
H -0.483 -2.088 0.415
H 0.163 -1.613 -1.978
H -0.551 0.072 -1.819
H -1.637 0.606 0.288
H -1.413 -0.276 1.655
B 1.009 1.148 0.146
O 0.948 1.178 1.554
H 0.056 1.670 -0.389
H 2.071 1.324 -0.389
H 1.814 1.069 1.941

Transition state (Å), 18 kJ/mol above it:
C -0.757 -0.949 0.138
O 1.173 -0.331 -0.799
C -0.090 -0.755 -1.178
N -1.583 -0.082 0.606
H -0.457 -1.762 0.783
H -0.035 -1.695 -1.729
H -0.640 -0.011 -1.769
H -1.722 0.773 0.083
H -1.805 -0.065 1.589
B 1.170 0.963 0.022
O 0.914 0.627 1.441
H 0.224 1.645 -0.394
H 2.244 1.488 -0.160
H 1.752 0.496 1.878

Product (Å), at -69 kJ/mol:
C -0.382 -0.607 0.478
O 1.297 -0.115 -1.113
C 0.012 -0.645 -1.011
N -1.721 -0.236 0.665
H -0.173 -1.539 0.995
H -0.007 -1.667 -1.385
H -0.718 -0.049 -1.571
H -1.953 0.613 0.170
H -1.988 -0.158 1.634
B 1.303 1.078 -0.324
O 0.568 0.394 1.068
H 0.480 1.909 -0.620
H 2.384 1.451 0.030
H 1.285 -0.089 1.493

Changing bonds at start, saddle and product (Å; atoms numbered as listed): C1–O2 1.52, 2.23, 2.37; C1–O11 3.15, 2.64, 1.50